Calculated reaction path (gas phase, no zero-point energy; from a machine-learned potential, ±6 kJ/mol)

S=C=C=C=C1CC(=S)CN1 → C=C1CC(=N)C(=C=C=S)S1 ([3,3] sigmatropic shift)

15
reactant, positions in Å
S 0.787 4.017 -3.880
C 0.532 2.856 -2.861
C 0.328 1.905 -2.029
C 0.129 0.968 -1.183
C -0.036 -0.021 -0.326
C 1.065 -0.747 0.403
C 0.357 -1.331 1.605
S 1.049 -2.080 2.854
C -1.124 -1.078 1.444
N -1.254 -0.595 0.070
H 1.462 -1.565 -0.205
H 1.895 -0.108 0.690
H -1.700 -1.985 1.609
H -1.428 -0.333 2.188
H -2.074 -0.048 -0.133

15
transition state, 195 kJ/mol above the reactant
S 1.477 4.694 -2.512
C 1.007 3.329 -1.936
C 0.615 2.192 -1.466
C 0.238 1.096 -0.966
C -0.187 -0.124 -0.549
C 0.778 -1.143 0.020
C 0.264 -1.201 1.447
S 1.095 -0.515 2.689
C -1.086 -1.618 1.540
N -1.461 -0.477 -0.374
H 0.633 -2.099 -0.485
H 1.815 -0.832 -0.031
H -1.449 -2.434 0.937
H -1.662 -1.333 2.409
H -2.089 0.320 -0.474

15
product, -98 kJ/mol relative to the reactant
S 0.747 4.953 -1.364
C 0.575 3.487 -0.817
C 0.449 2.317 -0.355
C 0.278 1.044 -0.009
C -0.232 -0.014 -0.940
C -0.173 -1.382 -0.316
C 0.034 -1.227 1.165
S 0.613 0.394 1.562
C -0.162 -2.151 2.103
N -0.654 0.193 -2.118
H -1.077 -1.944 -0.541
H 0.672 -1.920 -0.751
H -0.507 -3.137 1.826
H 0.015 -1.948 3.148
H -0.586 1.188 -2.343

Bond lengths, start to saddle to product (Å; atoms in order): C9–N10 1.46, 2.26, 4.85; C4–S8 5.14, 4.09, 1.73